Calculated barriers for different R in [R]C(C)(N)O (loss of methane) (gas phase, electronic energies; products apart; closed-shell steps only; lowest routes found)

R = 4-methylphenyl: Cc1ccc(C(C)(N)O)cc1 → C.Cc1ccc(C(=N)O)cc1

barrier, reaction energy (kcal/mol)
- 4-methylphenyl  99 ± 1  6 ± 1
- trimethylsilyl  93 ± 1  5 ± 1
- allyl  98 ± 1  8 ± 1
- benzyl  95 ± 1  8 ± 1
- isopropenyl  94 ± 1  4 ± 1
- aminomethyl  97 ± 1  9 ± 1
- 4-chlorophenyl  96 ± 1  6 ± 1
- methoxymethyl  97 ± 1  9 ± 1
- hydroxy  95 ± 1  8 ± 1
- chloromethyl  100 ± 1  10 ± 1
- methyl  101 ± 1  6 ± 1
- H  90 ± 2  8 ± 1